Isomers, calculated energies in kJ/mol (gas phase, electronic energies; best shapes found; from a machine-learned potential, ±1.8 kJ/mol)

isomer,energy
N#CC(=O)/C=C/C(O)F,0
N#C/C(O)=C/C=C(\O)F,7
N#C/C(O)=C/C=C(/O)F,8
N#CC(O)=C=CC(O)F,102

---

isomer,energy
N=C(C=O)NN,0
N/N=C(/N)C=O,1
N=N/C(N)=C\O,44
N=NC(=N)CO,56
NC1=NNC1O,59

---

isomer,energy
CC(=O)C(O)/C=C/C(=O)CC#N,0
CC(=O)C(O)/C=C/C(O)=C/C#N,2
CC(=O)C([OH2+])/[C-]=C/C(=O)CC#N,289

---

isomer,energy
ClCC1=NCC=C1,0
ClCC1=NC=CC1,7
ClCC1=CCC=N1,9

---

isomer,energy
C/N=C(\C)SC,0
C/N=C(\C)CS,13
CNC1(C)CS1,17
C=C(CS)NC,20
CNC(C)C=S,46
CC1(CS)CN1,58
C/[NH+]=C(\C)C[S-],64

---

isomer,energy
C=C([O-])C(=[NH2+])C(C)=C(C)C,0
COC1=C(N)C(=C(C)C)C1,33
C=C(OC)C(N)=C=C(C)C,58
C=C(C)C1=C(N)C1(C)OC,112